Calculated reactions, lowest barriers found (gas phase, no zero-point energy; products apart; closed-shell steps only)

product, reaction energy, barrier (kcal/mol)

CBC(C)C
BC.C=CC	32.2 ± 0.4	28.2 ± 0.3
CCB(C)C	-12.8 ± 0.3	46.5 ± 0.3
C.CC1BC1	41.0 ± 0.3	52.3 ± 0.4
B=C.CCC	46.2 ± 0.3	59.6 ± 0.4


N#CCC(C[SiH3])N=O
N#CCC1C[SiH2]ON1	-45.3 ± 0.6	42.9 ± 2.1
C=C=N.O=N/C=C/[SiH3]	47.4 ± 0.6	64.8 ± 0.6
O=NC1CC=N[SiH2]C1	-16.6 ± 0.6	65.2 ± 0.6
C=C=NO/N=C\C[SiH3]	51.3 ± 0.6	65.5 ± 0.6
N#CC/C(C[SiH3])=N/O	-19.6 ± 0.6	67.2 ± 0.6
N#CC(CC[SiH3])N=O	5.2 ± 0.6	76.6 ± 2.1


C=C(O)C(N)(S)S
C=C(O)C([NH3+])([S-])S	13.3 ± 0.5	27.6 ± 0.5
C=C(O)C(=N)S.S	6.7 ± 0.5	41.5 ± 0.5
C[C@]1(O)S[C@]1(N)S	-6.7 ± 0.5	46.7 ± 0.5
C[C@]1(O)S[C@@]1(N)S	-7.3 ± 0.5	48.4 ± 0.5


CCCCCOCC
C=CCCC.CCO	16.7 ± 0.3	74.4 ± 0.3
C=CCC.CCOC	26.1 ± 0.3	90.5 ± 0.3
C.C=CCCOCC	21.2 ± 0.3	97.2 ± 2.0


CC=C=C(/C=C(\N)CC)CC
C/C=C\C(=C/C(=N)CC)CC	-9.1 ± 0.8	23.8 ± 0.8


C#CBCS(C)=O
C#C/[BH-]=C\[S+](C)O	6.7 ± 0.5	35.0 ± 0.5
C[S+]1CB/C1=C/[O-]	-22.0 ± 0.5	49.6 ± 0.5
C#C[BH-](O)C[S+]=C	-0.8 ± 0.5	50.4 ± 0.5
C=C1BC[S+]([CH2-])O1	4.4 ± 0.5	61.1 ± 0.6
C=[S+]CB/C=C/[O-]	7.4 ± 0.5	80.8 ± 0.7